Computed barriers and reaction energies (gas phase, electronic energies; products apart; ±0.6 kcal/mol)

reactant: C[CH:1](/C=N/O)[C:2](C)(C)[Br:3]
product: C[C:1](/C=N/O)=[C:2](C)C.[BrH:3]
bonds: broken C1–H4, C2–Br3; formed Br3–H4
barrier: 51 kcal/mol
reaction energy: 18 kcal/mol

reactant: CC(/C=[N:1]/[OH:2])C(C)(C)Br
product: CC(/C=[NH+:1]/[O-:2])C(C)(C)Br
bonds: broken O2–H3; formed N1–H3
barrier: 59 kcal/mol
reaction energy: 13 kcal/mol

reactant: CC(C(C)(C)Br)/[CH:1]=[N:2]/[OH:3]
product: CC(C(C)(C)Br)[C:1]#[N:2].[OH2:3]
bonds: broken C1–H4, N2–O3; formed O3–H4
barrier: 62 kcal/mol
reaction energy: -32 kcal/mol

reactant: CC(C(C)(C)Br)/[CH:1]=N/[OH:2]
product: CC(C(C)(C)Br)[CH2:1]N=[O:2]
bonds: broken O2–H3; formed C1–H3
barrier: 79 kcal/mol
reaction energy: 17 kcal/mol